Easiest reactions found, calculated (gas phase, no zero-point energy; products apart; closed-shell steps only; from a machine-learned potential)

Reactions of OCC1=NSC(F)C1
* F.OCc1ccsn1, barrier 2.09 ± 0.02 eV, reaction energy -0.32 ± 0.02 eV
* OCC1=CC(F)[SH+][N-]1, barrier 2.46 ± 0.02 eV, reaction energy 1.89 ± 0.02 eV
* O/C=C1\CC(F)SN1, barrier 3.24 ± 0.02 eV, reaction energy 0.54 ± 0.02 eV

* * *

Reactions of CO[C@H](N)[C@H]1O[C@H]1C
* C=C[C@H](O)[C@@H](N)OC, barrier 2.64 ± 0.03 eV, reaction energy -0.44 ± 0.02 eV
* CCC(=O)C(N)OC, barrier 2.66 ± 0.09 eV, reaction energy -1.07 ± 0.02 eV
* COC(N)CC(C)=O, barrier 2.79 ± 0.09 eV, reaction energy -1.19 ± 0.02 eV
* CN.C[C@@H]1O[C@@H]1C=O, barrier 3.16 ± 0.02 eV, reaction energy 0.47 ± 0.02 eV